Isomers by computed energy, kcal/mol (gas phase, no zero-point energy; best shapes found; machine-learned potential)

isomer,energy
C/C([O-])=C\c1ccc(C(F)(F)F)cc1,0.0
C=C(O)[CH-]c1ccc(C(F)(F)F)cc1,21.5 ± 1.0
C/C(O)=[C-]\c1ccc(C(F)(F)F)cc1,36.7 ± 1.0

isomer,energy
C=C([O-])CCc1ccccc1,0.0
C=C(O)C[CH-]c1ccccc1,18.6 ± 0.4
C=C(O)[CH-]Cc1ccccc1,30.5 ± 0.5
[CH-]=C(O)CCc1ccccc1,43.1 ± 0.4